Calculated reactions, lowest barriers found (gas phase, no zero-point energy; reactants and products apart; closed-shell steps only; machine-learned potential)

Start: CC(=O)C(Cl)N=O
  CC(=O)O/N=C/Cl   activation energy 161 ± 2 kJ/mol, ΔE -98 ± 2 kJ/mol
  CC(=O)/[N+]([O-])=C\Cl   activation energy 162 ± 2 kJ/mol, ΔE -9 ± 2 kJ/mol
  C=C=O.O/N=C\Cl   activation energy 171 ± 2 kJ/mol, ΔE +31 ± 2 kJ/mol
  C=C=O.O/N=C/Cl   activation energy 181 ± 2 kJ/mol, ΔE +42 ± 2 kJ/mol
  C/C(O)=C(\Cl)N=O   activation energy 219 ± 2 kJ/mol, ΔE -20 ± 2 kJ/mol
  CC(=O)/C(Cl)=N\O   activation energy 227 ± 2 kJ/mol, ΔE -73 ± 2 kJ/mol

Start: CN[C@H]1C[C@@H](Cl)O[C@H]1F
  CN[C@H]1C=CO[C@H]1F.Cl   activation energy 216 ± 3 kJ/mol, ΔE +82 ± 3 kJ/mol
  C/N=C1/COC(Cl)C1.F   activation energy 306 ± 3 kJ/mol, ΔE +48 ± 3 kJ/mol
  CN[C@H](C=O)C[C@H](F)Cl   activation energy 352 ± 3 kJ/mol, ΔE +38 ± 3 kJ/mol
  CN[C@@H](/C=C/Cl)[C@@H](O)F   activation energy 370 ± 3 kJ/mol, ΔE +45 ± 3 kJ/mol
  CN/C(=C/F)CC(O)Cl   activation energy 401 ± 3 kJ/mol, ΔE +49 ± 3 kJ/mol

Start: C#CNC(CC)C(=O)F
  C/C=C/C(=O)F.C=C=N   activation energy 191 ± 3 kJ/mol, ΔE -2 ± 3 kJ/mol
  C#C/N=C/CC.F.[C-]#[O+]   activation energy 218 ± 3 kJ/mol, ΔE +100 ± 3 kJ/mol
  CC/C=C(\F)OC=C=N   activation energy 224 ± 3 kJ/mol, ΔE +87 ± 3 kJ/mol
  C#CN1[C@H](CC)[C@@]1(O)F   activation energy 263 ± 3 kJ/mol, ΔE +127 ± 3 kJ/mol
  C=C=NC(CC)C(=O)F   activation energy 264 ± 3 kJ/mol, ΔE -60 ± 3 kJ/mol
  C#CNC(=C=O)CC.F   activation energy 275 ± 3 kJ/mol, ΔE +152 ± 3 kJ/mol
  CC[C@H]1N=C=C[C@]1(O)F   activation energy 288 ± 3 kJ/mol, ΔE +176 ± 3 kJ/mol
  C#C/N=C/C(=O)F.CC   activation energy 433 ± 3 kJ/mol, ΔE +96 ± 3 kJ/mol

Start: C=CC1=NCC1=O
  C=CC(=C=O)N=C   activation energy 136 ± 2 kJ/mol, ΔE +32 ± 2 kJ/mol
  C=C=O.C=CC#N   activation energy 180 ± 9 kJ/mol, ΔE +9 ± 2 kJ/mol
  C/C=C1\N=CC1=O   activation energy 343 ± 2 kJ/mol, ΔE +16 ± 2 kJ/mol
  C=C=C1NCC1=O   activation energy 352 ± 2 kJ/mol, ΔE +82 ± 2 kJ/mol
  C=CC1=C([O-])C=[NH+]1   activation energy 354 ± 9 kJ/mol, ΔE +187 ± 9 kJ/mol
  C=CC1=C(O)C=N1   activation energy 401 ± 2 kJ/mol, ΔE +176 ± 2 kJ/mol

Start: N[C@H]1C2=C=CCC[C@H]21
  N=CC1=CCCC=C1   activation energy 34 ± 2 kJ/mol, ΔE -292 ± 2 kJ/mol
  N/C=C1\C2=CCCC21   activation energy 66 ± 2 kJ/mol, ΔE -37 ± 2 kJ/mol
  NC1C#CC=CCC1   activation energy 217 ± 2 kJ/mol, ΔE -100 ± 2 kJ/mol

Start: CN[C@](C)(CS)[C@@H](C)[SiH3]
  C/C(=C\S)C(C)[SiH3].CN   activation energy 265 ± 3 kJ/mol, ΔE +65 ± 3 kJ/mol
  CCC(C)(CS)N(C)[SiH3]   activation energy 287 ± 3 kJ/mol, ΔE -46 ± 3 kJ/mol
  C=C(CS)C(C)[SiH3].CN   activation energy 302 ± 3 kJ/mol, ΔE +70 ± 3 kJ/mol
  C=S.CN[C@@H](C)[C@@H](C)[SiH3]   activation energy 304 ± 3 kJ/mol, ΔE +115 ± 3 kJ/mol
  C[C@H]1[SiH2]CN[C@]1(C)CS.[H][H]   activation energy 333 ± 3 kJ/mol, ΔE +47 ± 3 kJ/mol
  C/N=C(/C)CS.CC[SiH3]   activation energy 405 ± 3 kJ/mol, ΔE +59 ± 3 kJ/mol
  C/N=C(\C)CS.CC[SiH3]   activation energy 451 ± 3 kJ/mol, ΔE +53 ± 3 kJ/mol

Start: CC(=O)OS.O=C=C1CP1
  CC(=O)OSC(=O)C1CP1   activation energy 89 ± 3 kJ/mol, ΔE -185 ± 3 kJ/mol
  C=C(OS)OC(=O)C1CP1   activation energy 143 ± 3 kJ/mol, ΔE -53 ± 3 kJ/mol
  CC(OS)OC(=O)C1=PC1   activation energy 148 ± 3 kJ/mol, ΔE -33 ± 3 kJ/mol
  CC(O)(OS)C(=O)C1=PC1   activation energy 157 ± 3 kJ/mol, ΔE -3 ± 3 kJ/mol
  CC1(OS)OPCC1=C=O   activation energy 162 ± 3 kJ/mol, ΔE -125 ± 3 kJ/mol
  CC(OS)OP1CC1=C=O   activation energy 198 ± 3 kJ/mol, ΔE -58 ± 3 kJ/mol
  CC(O)(OS)C(=O)C1=[PH]=C1   activation energy 211 ± 3 kJ/mol, ΔE +20 ± 3 kJ/mol

Start: C#CN1CS1.N=C=C(Cl)CO
  N=C1SCN=C=CC1(Cl)CO   activation energy 85 ± 9 kJ/mol, ΔE -307 ± 3 kJ/mol
  N=C1C=[C-][N+]2(CS2)C1(Cl)CO   activation energy 118 ± 3 kJ/mol, ΔE -101 ± 3 kJ/mol

Start: C=CC1C=C1C.CSC1=C(F)P1
  C=C[C@H]1C[C@@]1(C)[C@]1(F)P=C1SC   activation energy 56 ± 4 kJ/mol, ΔE -296 ± 4 kJ/mol

Start: BC[C@H]1C[C@@H]1N.CNC(=S)CS
  CNC(=S)C[SH+][BH2-]/C=C/CCN   activation energy 260 ± 4 kJ/mol, ΔE -80 ± 4 kJ/mol

Start: C[C@](O)(Cl)[C@@H](O)C=N
  CC(=O)C(O)C=N.Cl   activation energy 122 ± 2 kJ/mol, ΔE +36 ± 2 kJ/mol
  C=C(O)C(O)C=N.Cl   activation energy 140 ± 2 kJ/mol, ΔE +80 ± 2 kJ/mol
  C/C(O)=C(/O)C=N.Cl   activation energy 181 ± 2 kJ/mol, ΔE +34 ± 2 kJ/mol
  CC(=O)Cl.N/C=C\O   activation energy 187 ± 2 kJ/mol, ΔE +46 ± 2 kJ/mol
  C=C(Cl)C(O)C=N.O   activation energy 352 ± 2 kJ/mol, ΔE +104 ± 2 kJ/mol

Start: NCCOC(=O)S
  NCCOC(O)=S   activation energy 145 ± 2 kJ/mol, ΔE +30 ± 2 kJ/mol
  O=C1NCCO1.S   activation energy 150 ± 2 kJ/mol, ΔE -3 ± 2 kJ/mol
  NCCO.O=C=S   activation energy 163 ± 2 kJ/mol, ΔE -2 ± 2 kJ/mol
  OC1(S)NCCO1   activation energy 189 ± 2 kJ/mol, ΔE +48 ± 2 kJ/mol
  C=CN.O=C(O)S   activation energy 222 ± 2 kJ/mol, ΔE +48 ± 2 kJ/mol
  O=C(S)NCCO   activation energy 233 ± 2 kJ/mol, ΔE -13 ± 2 kJ/mol
  C=N.COC(=O)S   activation energy 469 ± 2 kJ/mol, ΔE +101 ± 2 kJ/mol